Calculated barriers (gas phase, electronic energies; relative to separate molecules; closed-shell steps only)

CC1=C(F)[C@H](N)[C@H]2O[C@@H]12

| product | barrier (kcal/mol) |
|---|---|
| CC(=C/C=O)/C(F)=C/N | 37 ± 1 |
| CC1=CC(O)C(N)=C1F | 56 ± 1 |

---

CC[Si](C)(C)/N=C(\F)SO

| product | barrier (kcal/mol) |
|---|---|
| CC[Si](C)(C)/N=C(\F)[OH+][S-] | 66 ± 1 |
| C[Si]1(C)CCC(F)(SO)N1 | 97 ± 1 |

---

CN(CCl)CCl.O=C(O)C1=NS1

| product | barrier (kcal/mol) |
|---|---|
| O=C(O)C(=S)NCN(CCl)CCl | 19 ± 1 |
| C/[N+](=C/Cl)CCl.N=C([S-])C(=O)O | 22 ± 1 |
| CN(CCl)C(Cl)NC(=S)C(=O)O | 26 ± 1 |

---

C/N=C/C(N)N.N/C(Br)=C/Cl

| product | barrier (kcal/mol) |
|---|---|
| CN[C@H](C(N)N)[C@H](Cl)C(=N)Br | 23 ± 1 |
| C=N[C@H](C(N)N)[C@H](Cl)[C@H](N)Br | 36 ± 1 |
| CN(C=C(N)N)C(N)(Br)CCl | 37 ± 1 |
| CN(CC(N)N)C(Cl)C(=N)Br | 46 ± 1 |

---

C=CO[C@H](CN)[C@H]1NO1

| product | barrier (kcal/mol) |
|---|---|
| C=COC(CN)NC=O | 37 ± 2 |
| C=COC(/C=[NH+]/[O-])CN | 42 ± 1 |
| CC=O.N/C=C/C1NO1 | 50 ± 1 |
| CC=O.N/C=C\C1NO1 | 51 ± 1 |
| CC=O.NC/C=C1\NO1 | 61 ± 1 |

---

NN1C=C1N=C=O

| product | barrier (kcal/mol) |
|---|---|
| NC(=O)/N=C1C=N/1 | 20 ± 1 |
| NC1(N=C=O)C=N1 | 35 ± 1 |
| O=C1N=C2CN2N1 | 44 ± 1 |